Loss of propene, calculated reaction energy (electronic energies, gas phase; products apart; closed-shell steps only; machine-learned potential, ±0.6 kcal/mol)

reaction energy in kcal/mol
CC(C)OC(N)=C=S>>C=CC.NC(=O)C=S  -16.1
C=CC/N=C/CN=C>>C=CC.C=NCC#N  -1.3
C=CCCC(Cl)CC>>C=C(Cl)CC.C=CC  24.0
CC#CC(C)(Cl)C(C)C>>C=CC.CC=C=C(C)Cl  27.5
C/C=C(\C)OC(C)CCl>>C=CC.CC(=O)C(C)Cl  6.4